[R]C=NC with hydrogen cyanide (addition): calculated barriers for 11 substituents R (gas phase, electronic energies; relative to separate molecules; lowest routes found; ±0.6 kcal/mol)

R = cyano: C#N.C/N=C/C#N → C=NC(C#N)C=N

| R | barrier (kcal/mol) | reaction energy (kcal/mol) |
|---|---|---|
| trimethylsilyl | 34.6 | -11.3 |
| formyl | 35.2 | -4.1 |
| H | 35.7 | -8.6 |
| chloromethyl | 36.2 | -6.7 |
| cyano | 36.4 | -6.7 |
| ethyl | 36.4 | -6.4 |
| tert-butyl | 37.4 | -5.2 |
| isopropyl | 37.5 | -6.0 |
| trifluoromethoxy | 40.5 | -3.2 |
| 2-hydroxyethyl | 40.6 | -3.9 |
| dimethylamino | 43.7 | 3.8 |